Calculated start, saddle point and product (gas phase, no zero-point energy; machine-learned potential, ±0.5 kcal/mol)

CC1C=CCC=C1 → C[C@@H]1[C@@H]2C=CC[C@H]12

17
reactant, positions in Å
C 1.2 0.3 -0.1
C 0.9 0.9 1.1
C -0.4 1.1 1.6
C -1.5 0.6 0.7
C -1.2 0.1 -0.5
C 0.2 -0.1 -1.1
C 0.4 -1.6 -1.4
H 2.3 0.2 -0.4
H 1.8 1.2 1.7
H -0.6 2.1 1.9
H -0.5 0.5 2.6
H -2.5 0.7 1.0
H -2.0 -0.3 -1.2
H 0.3 0.4 -2.0
H 1.4 -1.8 -1.9
H -0.3 -2.0 -2.1
H 0.4 -2.2 -0.5

17
transition state, 65 kcal/mol above the reactant
C 1.2 0.6 -0.3
C 1.0 0.7 1.0
C -0.2 0.4 1.6
C -1.4 0.5 0.7
C -1.1 0.4 -0.7
C 0.2 -0.1 -1.2
C 0.3 -1.6 -1.0
H 2.1 1.1 -0.8
H 1.8 1.1 1.7
H -1.1 1.5 1.1
H -0.4 0.4 2.7
H -2.4 0.4 1.0
H -1.9 0.8 -1.4
H 0.4 0.1 -2.2
H 1.3 -2.0 -1.2
H -0.4 -2.1 -1.6
H 0.1 -1.9 0.0

17
product, 12 kcal/mol relative to the reactant
C 0.9 0.8 -0.4
C 1.0 0.6 1.0
C -0.1 0.5 1.6
C -1.3 0.6 0.6
C -0.6 0.8 -0.7
C 0.3 -0.3 -1.2
C 0.2 -1.7 -0.8
H 1.6 1.5 -0.9
H 2.0 0.5 1.5
H -1.9 1.5 0.9
H -0.3 0.3 2.7
H -1.9 -0.2 0.6
H -1.0 1.5 -1.4
H 0.5 -0.2 -2.3
H 1.0 -2.3 -1.0
H -0.7 -2.2 -1.2
H 0.0 -1.8 0.3

Bond lengths, start to saddle to product (Å; atoms in order): C3-H10 1.09, 1.49, 2.16; C1-C5 2.48, 2.37, 1.52; C4-H10 2.13, 1.19, 1.09